Loss of fluoromethane, calculated (gas phase, no zero-point energy; products apart; closed-shell steps only; from a machine-learned potential, ±0.6 kcal/mol)

reaction energy in kcal/mol
CSC1(F)C=NSC1>>CF.S=C1C=NSC1  +16.8
C/N=C(\C(C)=O)C(C)(C)CF>>C=C(C)/C(=N/C)C(C)=O.CF  +23.4
CC(F)N(C)O>>C/C=N\O.CF  +14.8
CC(SS)C(C)(C)CF>>CC(C)=C(C)SS.CF  +23.2